Isomers by computed energy, kcal/mol (gas phase, electronic energies; best shapes found; from a machine-learned potential, ±0.6 kcal/mol)

C=C1C(C)CCN(C)C1(C)C  0
C/N=C\CC(C)C(C)=C(C)C  10
C=NCCC(C)C(C)=C(C)C  10

C=N/C(SC)=C1\NC1=O  0
C=N/C(S)=C1N=C/1OC  18
C/N=C1/SC12N=C2OC  21
C=NC(=S)C1=C(OC)N1  35
C=NC1=C2NC2(OC)S1  58

C=C1NC(C)(C)C1C(C)=N  0
C=C(N)C1C(=C)NC1(C)C  2
C=C1N[C@]2(C)NC(C)(C)[C@H]12  11
C=C(N)[C@H]1[C@@H]2CN2C1(C)C  21

N#CC(=O)CC1=CNC1  0
O=C=C1CC2CNC2=N1  6
C#CCN/C=N/C=C=O  20
C=C1CNC1N=C=C=O  43